Computed reactions, easiest found (gas phase, no zero-point energy; products apart; ±2 kJ/mol)

Start: BCC(C)(C)C(N)O
  BCC(C)(C)C=N.O   barrier 224 kJ/mol; energy change 56 kJ/mol  (loss of water)
  BC=C(C)C.NCO   barrier 369 kJ/mol; energy change 85 kJ/mol
  B/C=C(\C)C(N)O.C   barrier 372 kJ/mol; energy change 65 kJ/mol  (loss of methane)


Start: C/C(O)=C/C(=O)OC1=COC1
  C=C(C=O)OC(=O)/C=C(/C)O   barrier 119 kJ/mol; energy change -124 kJ/mol  (ring opening)
  C[C@](O)(C=C=O)[C@@H]1OCC1=O   barrier 211 kJ/mol; energy change 24 kJ/mol  ([3,3] sigmatropic shift)
  C/C(O)=C/C(=O)OC1[C]OC1   barrier 328 kJ/mol; energy change 200 kJ/mol  ([1,2] hydrogen shift)
  C.O=C=CC(=O)OC1=COC1   barrier 419 kJ/mol; energy change 102 kJ/mol  (loss of methane)